Loss of water: 6 computed examples (gas phase, electronic energies; products apart; closed-shell steps only; ±3 kJ/mol)

(reaction energy, barrier; kJ/mol)
CCNNC#CC(N)(O)OC>>CCNNC#CC(=N)OC.O  28  197
C[C@@]12C[C@@H](C[C@H](O)N1)P2>>C[C@@]12C[C@@H](CC=N1)P2.O  37  212
NC(O)/C=C/CCO>>NC=C=CCCO.O  118  280
CCC1=C([C@@H](C)N)[C@@](C)(O)C1>>C=C1CC(CC)=C1C(C)N.O  70  293
C[C@@H](CO)[C@@H]1O[C@H]1S>>C=C(C)[C@@H]1O[C@H]1S.O  44  307
C=CSC(=N)C(C)O>>C=CSC(=N)C=C.O  65  312